Isomers by computed energy, kJ/mol (electronic energies, gas phase; best shapes found; ±2 kJ/mol)

| isomer | energy |
|---|---|
| Cc1noc(C)c1C | 0 |
| CC(=O)C1(C)N=C1C | 52 |
| C=C1ONC(C)=C1C | 121 |
| C=C=C(C)C(C)N=O | 276 |
| C=C1[OH+][N-]C(C)=C1C | 305 |

| isomer | energy |
|---|---|
| CCC/C=C/C=P | 0 |
| C=C(/C=C/P)CC | 7 |
| C1CC(C2CP2)C1 | 28 |
| P=CCC1CCC1 | 44 |
| P/C=C/C1CCC1 | 46 |

| isomer | energy |
|---|---|
| COC(=O)C1CP1 | 0 |
| COC(=O)/C=C/P | 20 |
| CO/C(O)=C/C=P | 97 |
| COC(O)=C=CP | 202 |

| isomer | energy |
|---|---|
| C=CB(S)CC(C)=N | 0 |
| C[C@@H]1[C@@H]2B(S)CCN12 | 40 |
| C=CB(S)C(N)C=C | 52 |
| C=CB(S)[C@@H]1N[C@@H]1C | 79 |
| C=C/[B-](S)=C\[NH+]=C/C | 80 |
| C[C@H]1SB1[C@@H]1N[C@@H]1C | 103 |
| C[C@@H]1[C@@H]2B(S)[C@H](C)N12 | 131 |